Easiest computed reactions found for CSc1ccco1, by partner (electronic energies, gas phase; relative to separate molecules; ±0.7 kcal/mol)

| partner | products | barrier (kcal/mol) | reaction energy (kcal/mol) |
|---|---|---|---|
| formonitrile oxide | CSC1=C[C@H]2ON=C[C@H]2O1 | 16.0 | -30.2 |
| vinyl alcohol | CS[C@]12C=C[C@H](C[C@@H]1O)O2 | 27.3 | -11.8 |
| methylborane | C[BH-]1[S+](C)C12C=CCO2 | 27.4 | -24.9 |
| methyl vinyl ether | CO[C@H]1C[C@@]2(SC)C=C[C@@H]1O2 | 28.7 | -9.5 |
| silane | CSC1([SiH3])C=CCO1 | 38.5 | -8.0 |
| aniline | CS[C@]12C=C[C@H](O1)[C@H]1C=CC(N)=C[C@H]12 | 41.3 | 18.1 |